Lowest calculated barriers found (electronic energies, gas phase; relative to separate molecules; products apart, ions in contact; closed-shell steps only)

{"reactant": "CC#CC(C)SP", "reactions_kj_mol": [{"product": "CC=C=CC.P=S", "barrier": 110, "reaction_energy": 76, "error": 2}, {"product": "CC=C=C(C)SP", "barrier": 205, "reaction_energy": -5, "error": 2, "type": "[1,3] shift of a group"}, {"product": "CC(SP)C1=CC1", "barrier": 327, "reaction_energy": 91, "error": 2}]}

{"reactant": "COC(=O)CC(=O)[O-]", "reactions_kj_mol": [{"product": "COC(=O)/C=C(/[O-])O", "barrier": 175, "reaction_energy": -9, "error": 1, "type": "[1,3] hydrogen shift"}, {"product": "CO/C([O-])=C\\C(=O)O", "barrier": 175, "reaction_energy": 14, "error": 2, "type": "[1,3] hydrogen shift"}, {"product": "CO/C([O-])=C/C(=O)O", "barrier": 177, "reaction_energy": -9, "error": 2, "type": "[1,3] hydrogen shift"}, {"product": "C=C([O-])OC(=O)OC", "barrier": 186, "reaction_energy": 107, "error": 1, "type": "[1,3] shift of a group"}, {"product": "COC1(O)C=C([O-])O1", "barrier": 303, "reaction_energy": 201, "error": 1}]}

{"reactant": "CCO[Si@@](C)(CC)[C@@H](C)OC", "reactions_kj_mol": [{"product": "C=C.CC[Si@](C)(O)[C@@H](C)OC", "barrier": 303, "reaction_energy": 63, "error": 3, "type": "loss of ethylene"}]}

{"reactant": "O=C([O-])CCF", "reactions_kj_mol": [{"product": "O=C1CCO1.[F-]", "barrier": 131, "reaction_energy": 115, "error": 2, "type": "loss of fluoride"}, {"product": "C=C.O=C([O-])F", "barrier": 165, "reaction_energy": 14, "error": 2, "type": "loss of ethylene"}, {"product": "[O-]/C(O)=C\\CF", "barrier": 228, "reaction_energy": 77, "error": 2, "type": "[1,3] hydrogen shift"}, {"product": "[O-]/C(O)=C/CF", "barrier": 229, "reaction_energy": 80, "error": 2, "type": "[1,3] hydrogen shift"}, {"product": "C=CC(=O)[O-].F", "barrier": 234, "reaction_energy": 25, "error": 2, "type": "loss of hydrogen fluoride"}, {"product": "[O-][C@@]1(O)C[C@@H]1F", "barrier": 293, "reaction_energy": 244, "error": 2}]}

{"reactant": "C[C@@H]1N(C)[C@@H](O)[C@]1(N)Cl", "reactions_kj_mol": [{"product": "C[C@H]1C(=N)[C@H](O)N1C.Cl", "barrier": 134, "reaction_energy": 84, "error": 3, "type": "loss of hydrogen chloride"}, {"product": "CN[C@@H](C)[C@@](N)(Cl)C=O", "barrier": 162, "reaction_energy": -27, "error": 3}, {"product": "CC([C-]([NH3+])Cl)N(C)C=O", "barrier": 224, "reaction_energy": 120, "error": 3}, {"product": "CCN(C)C(O)C(=N)Cl", "barrier": 387, "reaction_energy": -4, "error": 3}]}

{"reactant": "CC(NC(=N)F)OCO", "reactions_kj_mol": [{"product": "C=O.CC(O)NC(=N)F", "barrier": 210, "reaction_energy": 72, "error": 3, "type": "loss of formaldehyde"}, {"product": "CC(N=C=N)OCO.F", "barrier": 218, "reaction_energy": 85, "error": 3, "type": "loss of hydrogen fluoride"}, {"product": "CC(/N=C(/N)F)OCO", "barrier": 237, "reaction_energy": 15, "error": 3, "type": "[1,3] hydrogen shift"}, {"product": "C/C=N\\C(=N)F.OCO", "barrier": 249, "reaction_energy": 102, "error": 3}, {"product": "C=COCO.N=C(N)F", "barrier": 302, "reaction_energy": 108, "error": 3}]}

{"reactant": "C=CN(C)CS.CCCP", "reactions_kj_mol": [{"product": "CCCPC(C)N(C)CS", "barrier": 163, "reaction_energy": -78, "error": 3, "type": "addition"}, {"product": "CCCPCCN(C)CS", "barrier": 220, "reaction_energy": -79, "error": 3, "type": "addition"}, {"product": "C=CNC.CCCPCS", "barrier": 307, "reaction_energy": -19, "error": 9}, {"product": "CC(CCCP)N(C)CS", "barrier": 363, "reaction_energy": -68, "error": 3, "type": "addition"}]}

{"reactant": "COC(=O)N(N)C(C)CBr", "reactions_kj_mol": [{"product": "COC(=O)N(N)C(C)(C)Br", "barrier": 241, "reaction_energy": 5, "error": 3}, {"product": "CO[C@@]1(O)NN1[C@H](C)CBr", "barrier": 318, "reaction_energy": 170, "error": 3}, {"product": "C/C=C/Br.COC(=O)NN", "barrier": 360, "reaction_energy": 94, "error": 3}, {"product": "C=O.CC(CBr)N(N)[C]O", "barrier": 406, "reaction_energy": 278, "error": 3, "type": "loss of formaldehyde"}]}

{"reactant": "C[C@@H](Br)[C@@H]1C[SiH2]ON1", "reactions_kj_mol": [{"product": "Br.C=CC1C[SiH2]ON1", "barrier": 234, "reaction_energy": 97, "error": 3, "type": "loss of hydrogen bromide"}, {"product": "Br.C/C=C1/C[SiH2]ON1", "barrier": 235, "reaction_energy": 85, "error": 2, "type": "loss of hydrogen bromide"}, {"product": "C[C@@H](Br)[C@@H]1C[Si@H](O)N1", "barrier": 236, "reaction_energy": -250, "error": 2}, {"product": "C/C(Br)=C/C[SiH2]ON", "barrier": 293, "reaction_energy": 39, "error": 2}, {"product": "C[SiH2]O/N=C/C(C)Br", "barrier": 326, "reaction_energy": -5, "error": 9}, {"product": "C1=NO[SiH2]C1.CCBr", "barrier": 419, "reaction_energy": 52, "error": 2}]}

{"reactant": "CCN(C)SC(C)F", "reactions_kj_mol": [{"product": "C=CSN(C)CC.F", "barrier": 222, "reaction_energy": 67, "error": 2, "type": "loss of hydrogen fluoride"}, {"product": "CC(F)=S.CCNC", "barrier": 229, "reaction_energy": 30, "error": 2}, {"product": "C=CF.CCN(C)S", "barrier": 259, "reaction_energy": 114, "error": 3}]}

{"reactant": "CC1=CCN(S)C1", "reactions_kj_mol": [{"product": "C[C@@H]1[C@@H]2CN(S)[C@H]12", "barrier": 315, "reaction_energy": 149, "error": 9}]}

{"reactant": "CC(=O)CC(=O)[O-]", "reactions_kj_mol": [{"product": "C=C([O-])CC(=O)O", "barrier": 78, "reaction_energy": 66, "error": 1, "type": "[1,5] hydrogen shift"}, {"product": "C=C(C)OC(=O)[O-]", "barrier": 85, "reaction_energy": 38, "error": 1, "type": "[1,3] shift of a group"}, {"product": "C=C(C)[O-].O=C=O", "barrier": 85, "reaction_energy": 73, "error": 1, "type": "dissociation"}, {"product": "C=C([O-])OC(C)=O", "barrier": 157, "reaction_energy": 76, "error": 1, "type": "[1,3] shift of a group"}, {"product": "C/C([O-])=C\\C(=O)O", "barrier": 168, "reaction_energy": 16, "error": 1, "type": "[1,3] hydrogen shift"}, {"product": "CC1(O)C=C([O-])O1", "barrier": 263, "reaction_energy": 158, "error": 1}]}